Calculated reaction energies (electronic energies, gas phase; relative to separate molecules; closed-shell steps only; ±3 kJ/mol)

Start: C1=C[C@H]2C[C@@H]12.NCC(Cl)NN
→ NCC(Cl)[NH+](N)C1[CH-]C2CC21: reaction energy 179 kJ/mol  (addition)
→ NC[C@@H](Cl)N(N)[C@@H]1C[C@@H]2C[C@@H]21: reaction energy -124 kJ/mol  (addition)